[4+2] cycloaddition: 10 computed examples (gas phase, electronic energies; relative to separate molecules)

(barrier, reaction energy; kcal/mol)
CCC(=S)N=S.N=C=C=CNN>>CCC1=NSC(NN)C(=C=N)S1  3.1 ± 2.2  -61.4 ± 2.2
C=C1C=C(S)O1.COOC1=CS1>>COO[C@]12CC3=C[C@@](S)(O3)[C@H]1S2  15.0 ± 0.8  -40.9 ± 0.9
C=C1C=CCO1.N=C(O)CO>>OC[C@]1(O)CC2=C[C@H](CO2)N1  51.4 ± 0.8  26.6 ± 0.8
C=C=C1CC1=C.ON1C=CC1>>C=C1C2=C(C2)C[C@H]2[C@@H]1CN2O  18.7 ± 0.8  -50.0 ± 0.8
C#CC(=N)SC.N#CC1N=C1F>>CSC1=C=CN=C(C2N=C2F)N1  33.0 ± 0.8  -15.8 ± 0.8
C=C(C=S)CN.FC(F)=S>>NCC1=CSSC(F)(F)C1  13.4 ± 0.7  -38.9 ± 0.7
C=CC(=N)CF.N=C1CC1=S>>N=C(CF)C1CNC2=C(C2)S1  18.3 ± 0.9  -27.0 ± 0.8
C#CC(=N)Br.CC1=C(Cl)C1Cl>>C[C@]12C=C=C(Br)N[C@@]1(Cl)[C@@H]2Cl  27.5 ± 0.8  -30.8 ± 0.8
C/C=N/C#CBr.O=C=CC#CCl>>CC1N=C=C(Br)C(C=C=O)=C1Cl  27.0 ± 0.9  -49.4 ± 0.9
C=C=C1CC1=C.ON1C=CC1>>C=C1C2=C(C2)C[C@H]2CN(O)[C@@H]12  23.6 ± 0.8  -51.5 ± 0.8